Calculated barriers (gas phase, no zero-point energy; relative to separate molecules; from a machine-learned potential, ±0.04 eV)

Reactant: C/N=C/NOC.C=CC=C(N)N
Product: C/C=C/C(=N)N.C/N=C/NOC
Barrier: 1.49 eV